Dissociation, calculated (gas phase, no zero-point energy; closed-shell steps only)

(barrier; kJ/mol)
CNC1(Cl)CC=C(C)O1>>C/[NH+]=C1/CC=C(C)O1.[Cl-]  41 ± 3
CNNC(C)(C)Cl>>CN[NH+]=C(C)C.[Cl-]  79 ± 2
CN(C)C(=O)SC1(C)C=C1N>>CC1=CC1=[NH2+].CN(C)C(=O)[S-]  85 ± 3
O=C1C=CC(=O)C(F)/C1=C/[O-]>>O=CC1=CC(=O)C=CC1=O.[F-]  99 ± 3
CC(O)(O)CC(O)=[OH+]>>C=C(O)O.CC(O)=[OH+]  122 ± 1
C=CC/C=N/N=C=CSO>>C#CN=[N+]=CCC=C.O[S-]  272 ± 9